Easiest reactions found, calculated (gas phase, electronic energies; products apart; closed-shell steps only; ±2 kJ/mol)

From NCN(C=O)CO

| product | reaction energy (kJ/mol) | barrier (kJ/mol) |
|---|---|---|
| C=N.O/C=N/CO | 145 | 182 |
| C=N.O/C=N\CO | 145 | 211 |
| C=O.NCNC=O | 80 | 239 |
| C=NCO.NC=O | 92 | 258 |
| C=N.O=CNCO | 87 | 260 |
| C=NCN.O=CO | 83 | 285 |


From CC(C)=[N+](O)[BH-]1C(=S)C1N

| product | reaction energy (kJ/mol) | barrier (kJ/mol) |
|---|---|---|
| CC(C)=[N+]1BC=C([S-])O1.N | -85 | 168 |


From C=CCC1CCSC1

| product | reaction energy (kJ/mol) | barrier (kJ/mol) |
|---|---|---|
| C1=CCSC1.C=CC | 95 | 245 |
| C1=CSCC1.C=CC | 92 | 254 |
| C[C@H]1C[C@@H]2CS[C@H]1C2 | -65 | 370 |
| C1C[C@H]2CS[C@@H](C1)C2 | -87 | 396 |
| C[C@H]1C[C@@H]2CSC[C@@H]21 | 0 | 411 |
| C1C[C@H]2CCS[C@H]2C1 | -72 | 421 |


From C=C1CSC=C(NC)N1C

| product | reaction energy (kJ/mol) | barrier (kJ/mol) |
|---|---|---|
| C=C1CSC=C([N-]C)[NH+]1C | 171 | 223 |
| C=C1C[C@H]2S[C@@]2(NC)N1C | -7 | 225 |
| C=C1[CH-]SC=C(NC)[NH+]1C | 244 | 341 |